Calculated reactions (electronic energies, gas phase; relative to separate molecules; from a machine-learned potential, ±3 kJ/mol)

C[C@@H]1S[C@H]1O.OC(Br)N1CN1

| product | barrier (kJ/mol) | kind |
|---|---|---|
| CC1C(O)[S+]1NC/N=C\O.[Br-] | 133 |  |